Computed reactant, transition state and product (gas phase, no zero-point energy; ±0.5 kcal/mol)

CB(O)P → CB=O.P

10
reactant, positions in Å
C -0.1 1.1 1.0
B 0.4 -0.1 0.0
O 1.6 -0.7 0.3
P -0.6 -0.6 -1.6
H 0.4 1.0 1.9
H 0.1 2.0 0.5
H -1.2 1.1 1.1
H 1.8 -1.4 -0.4
H -0.3 -1.9 -1.7
H -1.9 -0.8 -0.9

10
transition state, 55.7 kcal/mol above the reactant
C -0.0 1.3 0.9
B 0.6 -0.0 0.5
O 1.4 -1.0 0.7
P -0.6 -0.8 -1.5
H 0.4 1.6 1.8
H 0.1 2.1 0.1
H -1.1 1.2 1.0
H 0.6 -1.3 -0.3
H 0.3 -1.7 -2.1
H -1.4 -1.7 -0.9

10
product, +8.1 kcal/mol relative to the reactant
C 0.2 1.6 1.1
B 1.1 0.3 1.2
O 1.7 -0.7 1.3
P -0.7 -1.2 -1.5
H 0.5 2.2 2.0
H 0.4 2.1 0.2
H -0.8 1.3 1.2
H 0.1 -2.3 -1.0
H -0.4 -1.4 -2.8
H -1.9 -2.0 -1.5

Changing bonds at start, saddle and product (Å; atoms numbered as listed): B2-P4 1.94, 2.33, 3.56; O3-H8 0.96, 1.34, 3.26; P4-H8 2.87, 1.74, 1.41


CC(N=S)N(C)CCCl → C/C=N/S.C=NCCCl

20
reactant, positions in Å
C -1.1 -0.5 1.8
C 0.0 -1.0 0.9
N -0.4 -2.1 0.1
S 0.5 -3.4 0.1
N 0.5 0.0 0.0
C 1.8 -0.3 -0.6
C -0.5 0.5 -1.0
C -0.3 2.0 -1.2
Cl -0.8 3.0 0.2
H -0.8 0.4 2.4
H -2.0 -0.3 1.3
H -1.3 -1.3 2.6
H 0.9 -1.3 1.5
H 2.1 0.6 -1.1
H 2.5 -0.5 0.2
H 1.7 -1.1 -1.3
H -1.5 0.3 -0.6
H -0.4 0.0 -1.9
H -1.0 2.3 -2.0
H 0.7 2.3 -1.4

20
transition state, 21.7 kcal/mol above the reactant
C -1.0 -0.3 1.9
C 0.0 -1.0 1.1
N -0.5 -2.0 0.3
S 0.8 -3.0 -0.2
N 0.5 0.0 -0.1
C 1.8 -0.1 -0.5
C -0.5 0.5 -1.1
C -0.4 1.9 -1.3
Cl -0.8 2.9 0.1
H -0.7 0.7 2.3
H -1.9 -0.1 1.4
H -1.3 -0.9 2.8
H 0.9 -1.1 1.7
H 2.0 0.1 -1.5
H 2.5 -0.4 0.2
H 1.4 -2.1 -1.0
H -1.4 0.2 -0.7
H -0.3 -0.1 -2.0
H -1.1 2.2 -2.1
H 0.6 2.2 -1.7

20
product, -4.5 kcal/mol relative to the reactant
C -1.4 -0.4 2.1
C -0.5 -1.4 1.4
N -0.8 -2.0 0.3
S 0.3 -3.1 -0.4
N 1.2 0.6 -0.2
C 2.2 -0.1 -0.5
C 0.2 0.9 -1.2
C -0.1 2.3 -1.2
Cl -1.0 2.9 0.2
H -0.9 0.5 2.1
H -2.3 -0.4 1.5
H -1.5 -0.7 3.1
H 0.5 -1.6 1.8
H 2.4 -0.4 -1.6
H 3.0 -0.3 0.2
H -0.5 -3.5 -1.4
H -0.7 0.3 -0.9
H 0.5 0.6 -2.2
H -0.8 2.6 -2.1
H 0.8 2.9 -1.3

Bond lengths, start to saddle to product (Å; atoms in order): C2-N5 1.45, 1.63, 3.01; C6-H16 1.10, 2.12, 4.41; S4-H16 2.95, 1.39, 1.33


CC=C=C(O)C#N → C/C=C/C(=O)C#N ([1,3] hydrogen shift)

12
reactant, positions in Å
C -1.1 -1.5 1.1
C 0.2 -1.0 0.5
C 0.4 0.1 -0.1
C 0.7 1.2 -0.8
O 1.0 2.4 -0.3
C 0.6 1.2 -2.2
N 0.5 1.2 -3.4
H -1.9 -0.7 0.9
H -1.4 -2.4 0.6
H -1.1 -1.6 2.1
H 1.1 -1.7 0.7
H 1.1 2.3 0.7

12
transition state, 49.2 kcal/mol above the reactant
C -1.2 -1.4 1.1
C -0.3 -0.7 0.2
C -0.0 0.7 0.2
C 0.8 1.3 -0.7
O 1.0 2.5 -0.4
C 1.4 0.7 -1.9
N 1.9 0.2 -2.8
H -1.7 -0.7 1.8
H -1.9 -2.0 0.6
H -0.6 -2.1 1.7
H 0.2 -1.3 -0.6
H 0.3 2.2 0.5

12
product, -25.4 kcal/mol relative to the reactant
C -1.1 -1.3 1.1
C -0.2 -0.5 0.1
C 0.0 0.8 0.2
C 0.9 1.5 -0.7
O 1.1 2.7 -0.7
C 1.5 0.6 -1.8
N 2.0 -0.0 -2.6
H -1.5 -0.7 1.8
H -1.9 -1.8 0.5
H -0.5 -2.1 1.6
H 0.2 -1.1 -0.7
H -0.4 1.4 1.0

Changing bonds at start, saddle and product (Å; atoms numbered as listed): O5-H12 0.96, 1.19, 2.60; C3-H12 2.45, 1.60, 1.08